Computed reactions, easiest found (gas phase, no zero-point energy; products apart; ±0.7 kcal/mol)

From CC#CC(N)(O)CC(C)=O
* CC#CC(=O)CC(C)=O.N, Ea = 37.8 kcal/mol   energy change 10.1 kcal/mol  (loss of ammonia)
* [CH2-]C#CC([NH3+])(O)CC(C)=O, Ea = 56.0 kcal/mol   energy change 46.3 kcal/mol  ([1,5] hydrogen shift)
* C#CC.CC(=O)CC(=N)O, Ea = 56.1 kcal/mol   energy change 11.3 kcal/mol
* CC#CC(=N)CC(C)=O.O, Ea = 56.9 kcal/mol   energy change 11.4 kcal/mol  (loss of water)
* C#CC.CC(=O)CC(N)=O, Ea = 57.9 kcal/mol   energy change -1.4 kcal/mol
* C=C=C=C(N)CC(C)=O.O, Ea = 67.5 kcal/mol   energy change 21.3 kcal/mol  (loss of water)